Calculated reaction path (gas phase, no zero-point energy; from a machine-learned potential, ±0.4 kcal/mol)

O=C(O)C1COCO1 → O=COCC=C(O)O

14
reactant, positions in Å
O -0.513 2.109 0.126
C -0.770 1.147 -0.540
O -1.931 0.986 -1.207
C 0.104 -0.075 -0.714
C -0.353 -1.200 0.259
O 0.827 -1.525 0.965
C 1.579 -0.341 0.952
O 1.436 0.182 -0.349
H -2.471 1.764 -1.018
H 0.076 -0.391 -1.755
H -0.711 -2.085 -0.256
H -1.125 -0.835 0.942
H 2.623 -0.574 1.131
H 1.189 0.374 1.685

14
transition state, 70.6 kcal/mol above the reactant
O -0.436 1.343 0.747
C -0.738 0.940 -0.418
O -0.968 1.822 -1.412
C -0.598 -0.409 -0.723
C -0.506 -1.418 0.383
O 0.652 -1.214 1.232
C 1.445 -0.251 0.651
O 1.451 -0.277 -0.629
H -0.921 2.700 -1.022
H -0.719 -0.738 -1.742
H -0.442 -2.419 -0.037
H -1.370 -1.346 1.041
H 2.361 -0.030 1.193
H 0.746 0.833 0.959

14
product, 3.2 kcal/mol relative to the reactant
O -0.895 1.493 0.932
C -1.045 1.049 -0.338
O -1.557 1.998 -1.136
C -0.732 -0.177 -0.763
C -0.267 -1.212 0.200
O 0.870 -0.743 0.994
C 2.067 -0.858 0.396
O 2.267 -1.359 -0.672
H -1.536 2.828 -0.650
H -0.810 -0.402 -1.814
H 0.025 -2.123 -0.312
H -1.008 -1.442 0.963
H 2.841 -0.432 1.042
H -0.263 0.918 1.381

Bond lengths, start to saddle to product (Å; atoms in order): C4–O8 1.41, 2.06, 3.22; C7–H14 1.10, 1.33, 3.09; O1–H14 2.89, 1.30, 0.97